Easiest reactions found, calculated (electronic energies, gas phase; relative to the pair in contact; products in contact; closed-shell steps only; ±0.8 kcal/mol)

# C=[N+]([O-])[O-].CP(C)/C=C/C=O

| product | barrier (kcal/mol) | reaction energy (kcal/mol) | kind |
|---|---|---|---|
| CP(C)#C/C=C/[O-].C[N+](=O)[O-] | 25.6 | 21.7 | hydrogen transfer between molecules |
| C=N[O-].CP(C)(=O)/C=C/C=O | 31.4 | -53.1 | substitution at oxygen |
| C/P=C\C=C\[O-].C=[N+]([O-])OC | 72.1 | 24.5 | substitution at carbon |

# CO.Fc1ccc(C2=[C-]C2)cc1

| product | barrier (kcal/mol) | reaction energy (kcal/mol) | kind |
|---|---|---|---|
| COC1C[C-]1c1ccc(F)cc1 | 14.6 | -13.1 | addition |
| [CH-]=C(COC)c1ccc(F)cc1 | 48.0 | -10.4 |  |

# C=[N+]([O-])[O-].O=S(=O)(Cl)CC1CC1

| product | barrier (kcal/mol) | reaction energy (kcal/mol) | kind |
|---|---|---|---|
| C=S(=O)([O-])Cl.O=[N+]([O-])CC1CC1 | 57.2 | -6.9 | substitution at carbon |

# C=CCC=C=O.C=[N+]([O-])[O-]

| product | barrier (kcal/mol) | reaction energy (kcal/mol) | kind |
|---|---|---|---|
| C=CC/C=C(/[O-])O[N+](=C)[O-] | 3.2 | -3.7 | addition |
| C=CCC#C[O-].C[N+](=O)[O-] | 16.0 | 4.7 | hydrogen transfer between molecules |
| C#C[O-].C=CCO[N+](=C)[O-] | 48.0 | 37.0 |  |